Loss of hydrogen cyanide: 8 computed examples (gas phase, no zero-point energy; closed-shell steps only; machine-learned potential, ±2 kJ/mol)

(barrier; kJ/mol)
- C=NOC(C)OC=N → C#N.CC(O)OC=N: 237
- C=NOC1=NOC=CC1 → C#N.O=C1CC=CON1: 107
- C=NC1(N)C=C1 → C#N.NC1=CC1: 183
- CC(P)C#N → C#N.CC=P: 397
- C[C@H](N)[C@](F)(C#N)OC=N → C#N.C[C@H](N)[C@](O)(F)C#N: 243
- C=NOC(C)OC=N → C#N.C=NOC(C)O: 281
- C=C(SC=N)C1=CCC1Cl → C#N.CC(=S)C1=CCC1Cl: 138
- C=NC/C(N)=N/C → C#N.C=C(N)NC: 220